Calculated start, saddle point and product (electronic energies, gas phase; from a machine-learned potential, ±0.4 kcal/mol)

C[C@@H](Br)[C@@H](C)Br → Br.C=CC(C)Br (loss of hydrogen bromide)

Reactant (Å):
C 1.41 0.38 -0.66
C 0.57 0.67 0.56
Br -0.24 2.45 0.36
C -0.56 -0.30 0.83
C -1.44 -0.65 -0.36
Br 0.25 -1.95 1.53
H 1.82 -0.63 -0.58
H 2.23 1.08 -0.73
H 0.82 0.45 -1.57
H 1.18 0.77 1.45
H -1.16 0.06 1.67
H -0.87 -1.15 -1.13
H -2.25 -1.30 -0.05
H -1.86 0.27 -0.77

Transition state (Å), 53.5 kcal/mol above it:
C 1.37 0.36 -0.72
C 0.78 0.36 0.54
Br -0.64 2.72 -0.28
C -0.45 -0.36 0.90
C -1.32 -0.89 -0.20
Br 0.44 -1.84 1.88
H 1.03 -0.36 -1.46
H 2.40 0.68 -0.80
H 0.69 1.38 -0.89
H 1.23 0.96 1.33
H -1.00 0.17 1.67
H -0.76 -1.55 -0.87
H -2.15 -1.45 0.22
H -1.71 -0.04 -0.76

Product (Å), at 20.6 kcal/mol:
C 1.44 0.33 -0.75
C 1.02 0.16 0.51
Br -1.32 3.01 -0.48
C -0.25 -0.51 0.91
C -1.11 -1.04 -0.21
Br 0.23 -1.98 2.12
H 0.87 -0.04 -1.60
H 2.36 0.83 -0.96
H -0.16 2.19 -0.40
H 1.63 0.55 1.32
H -0.82 0.16 1.55
H -0.56 -1.77 -0.81
H -1.99 -1.53 0.20
H -1.43 -0.22 -0.85

Bond lengths, start to saddle to product (Å; atoms in order): C1–H9 1.09, 1.23, 2.48; C2–Br3 1.97, 2.88, 3.82; Br3–H9 2.98, 1.99, 1.42